Reactions found by calculation (electronic energies, gas phase; products apart; ±0.4 kcal/mol)

C/[C:1](Cl)=[O+]\[BH3-:2] → C[CH:1](Cl)O[BH2:2] ([1,3] hydrogen shift): broken B2-H3; formed C1-H3; barrier 13.8 kcal/mol, ΔE = -36.2 kcal/mol

Cl/C(=[O+]/[BH3-:2])[CH3:1] → ClC(O[BH2:2])=[CH2:1].[H:3][H:4] (loss of hydrogen): broken C1-H3, B2-H4; formed H3-H4; barrier 28.2 kcal/mol, ΔE = 4.5 kcal/mol

[C:1](/[CH3:2])(=[O+:3]/[BH3-:5])[Cl:4] → [BH3:5].[C-:1]#[O+:3].[CH3:2][Cl:4] (fragmentation): broken C1-C2, C1-Cl4, O3-B5; formed C2-Cl4; barrier 99.1 kcal/mol, ΔE = 25.1 kcal/mol


C/C(=C/[N:2]1C[S:3]1)[SiH2:1]C → CC(/C=[N:2]/C[SH:3])=[SiH:1]/C (rearrangement): broken Si1-H4, N2-S3; formed S3-H4; barrier 34.8 kcal/mol, ΔE = -2.1 kcal/mol

C/C(=C/[N:2]1C[S:3]1)[SiH2:1]C → CC(/C=[N:2]/C[SH:3])=[SiH:1]\C (rearrangement): broken Si1-H4, N2-S3; formed S3-H4; barrier 35.7 kcal/mol, ΔE = -2.1 kcal/mol